Loss of ethane, calculated (gas phase, electronic energies; closed-shell steps only; ±3 kJ/mol)

(barrier; kJ/mol)
- CCP(N)CO → CC.[NH2+]=[PH]=C[O-]: 293
- CCN(C)/C(=N\C)NC → C=N/C(=N\C)NC.CC: 341
- CCC(NC)C1OCNCO1 → CC.CNC=C1OCNCO1: 495
- CC[Si](C)(CC)CSC → C/C=[Si](\C)CSC.CC: 395
- CCP(N)CO → CC.N=PCO: 373
- C=C(C)CSC(C)(N)CC → C=C(C)CSC(C)=N.CC: 430